Lowest calculated barriers found (gas phase, no zero-point energy; relative to separate molecules; products apart, ions in contact)

Reactions of CSC(=O)CCF.[CH2-][S+](C)C
* CS/C([O-])=C/CF.C[S+](C)C, barrier 8.8 ± 0.8 kcal/mol; energy change -7.2 ± 0.8 kcal/mol  (hydrogen transfer between molecules)
* CCSC(=O)CCF.CSC, barrier 48.0 ± 0.8 kcal/mol; energy change -53.7 ± 0.8 kcal/mol
* CC[S+](C)C.O=C([S-])CCF, barrier 59.1 ± 0.8 kcal/mol; energy change -29.9 ± 0.8 kcal/mol  (substitution at carbon)

* * *

Reactions of C#C/C(=N/OC)B(N=C)SC
* C#CC#N.C=NB(OC)SC, barrier 24.7 ± 0.8 kcal/mol; energy change -47.2 ± 0.8 kcal/mol
* C=NB1SCC(=C)/C1=N/OC, barrier 83.4 ± 2.1 kcal/mol; energy change -33.9 ± 0.8 kcal/mol